Calculated reaction path (electronic energies, gas phase; ±0.7 kcal/mol)

C=COC(/C=C/C(N)=O)C(=O)O → C[C@H]1OC(=O)[C@H](/C=C/C(N)=O)O1

Reactant (Å):
C -0.1 0.7 -1.6
C -0.3 -0.4 -0.9
C -0.3 -0.3 0.6
O -0.1 1.0 1.1
C -0.4 1.2 2.4
C -0.9 0.3 3.3
C -0.1 0.7 -3.1
N 0.3 -0.4 -3.7
O -0.5 1.7 -3.7
C 0.8 -1.3 1.1
O 0.6 -2.5 1.1
O 1.9 -0.8 1.5
H -0.0 1.7 -1.2
H -0.4 -1.3 -1.3
H -1.3 -0.7 1.0
H -0.3 2.2 2.6
H -1.1 0.7 4.3
H -1.0 -0.7 3.1
H 0.8 -1.1 -3.2
H 0.3 -0.4 -4.7
H 1.9 0.2 1.4

Transition state (Å), 37.7 kcal/mol above it:
C -0.3 0.7 -1.7
C -0.3 -0.4 -0.9
C -0.2 -0.4 0.5
O -0.1 1.0 1.0
C -0.1 1.3 2.2
C -0.2 0.4 3.3
C -0.4 0.7 -3.2
N 0.0 -0.5 -3.8
O -0.9 1.6 -3.8
C 1.0 -1.3 1.0
O 1.0 -2.4 0.5
O 1.7 -0.8 1.9
H -0.3 1.7 -1.3
H -0.3 -1.4 -1.4
H -1.1 -0.8 1.0
H 0.1 2.3 2.4
H -0.3 0.8 4.3
H -0.9 -0.5 3.2
H 0.6 -1.1 -3.3
H 0.1 -0.5 -4.8
H 0.8 -0.1 3.0

Product (Å), at -15.1 kcal/mol:
C -0.5 0.8 -1.7
C -0.5 -0.4 -1.0
C -0.3 -0.5 0.5
O -0.2 0.7 1.1
C 0.7 0.5 2.2
C 0.0 0.3 3.5
C -0.7 0.9 -3.1
N -0.3 -0.2 -3.9
O -1.2 1.9 -3.6
C 0.9 -1.3 0.8
O 1.3 -2.3 0.4
O 1.6 -0.6 1.8
H -0.5 1.7 -1.1
H -0.5 -1.3 -1.5
H -1.2 -1.1 0.9
H 1.4 1.4 2.2
H -0.6 1.1 3.7
H -0.6 -0.6 3.4
H 0.4 -0.8 -3.5
H -0.3 -0.0 -4.9
H 0.8 0.1 4.2

Changing bonds at start, saddle and product (Å; atoms numbered as listed): O12-H21 0.97, 1.53, 2.66; C5-O12 3.22, 2.81, 1.43; C6-H21 3.30, 1.20, 1.09


C=COC(N)/C=C/SC → CSC(/C=C/N)CC=O ([3,3] sigmatropic shift)

Reactant (Å):
C 0.7 0.9 0.9
C 0.3 1.1 -0.3
C -1.1 0.9 -0.7
O -1.2 -0.3 -1.6
C -1.1 -1.5 -1.0
C -0.9 -2.6 -1.7
S 2.4 1.3 1.4
C 2.6 -0.0 2.6
N -1.7 2.0 -1.3
H 0.1 0.6 1.7
H 1.0 1.4 -1.1
H -1.7 0.6 0.2
H -1.1 -1.5 0.1
H -0.8 -3.5 -1.2
H -0.9 -2.6 -2.8
H 3.6 0.1 3.1
H 2.6 -1.0 2.1
H 1.9 -0.0 3.4
H -2.6 1.8 -1.6
H -1.1 2.3 -2.1

Transition state (Å), 23.0 kcal/mol above it:
C 0.6 0.5 0.5
C 0.1 1.3 -0.4
C -1.3 1.5 -0.5
O -1.8 -0.4 -1.3
C -1.3 -1.3 -0.6
C 0.1 -1.6 -0.6
S 2.3 0.3 0.7
C 2.4 -1.0 1.9
N -1.8 2.3 -1.4
H 0.0 0.2 1.4
H 0.7 1.7 -1.2
H -1.9 1.2 0.3
H -1.9 -1.8 0.2
H 0.4 -2.5 0.0
H 0.7 -1.3 -1.4
H 3.5 -1.1 2.2
H 2.1 -1.9 1.5
H 1.9 -0.8 2.8
H -2.8 2.2 -1.6
H -1.3 2.4 -2.3

Product (Å), at -15.4 kcal/mol:
C 0.3 -0.1 0.2
C -0.1 1.1 -0.6
C -1.0 2.0 -0.1
O -1.7 -1.8 -2.0
C -1.3 -1.6 -0.9
C 0.1 -1.4 -0.6
S 2.0 0.2 0.7
C 2.3 -1.3 1.7
N -1.3 3.2 -0.8
H -0.3 -0.1 1.2
H 0.3 1.2 -1.6
H -1.4 1.9 0.9
H -2.0 -1.5 -0.1
H 0.4 -2.2 0.0
H 0.7 -1.4 -1.5
H 3.3 -1.2 2.2
H 2.3 -2.2 1.1
H 1.6 -1.4 2.5
H -2.3 3.5 -0.6
H -1.1 3.2 -1.7

Bond lengths, start to saddle to product (Å; atoms in order): C3-O4 1.45, 2.14, 4.37; C1-C6 4.69, 2.44, 1.53